Isomers by computed energy, kcal/mol (gas phase, no zero-point energy; best shapes found; ±0.6 kcal/mol)

O[C@]12COC[C@H]1CC=N2  0.0
N=CCC1COCC1=O  7.7
C=C(CC=N)C(=O)CO  13.4
N=CCC1=C(O)COC1  14.3
N=CCC1COC=C1O  22.6
N=CC/C=C/OCC=O  30.6